Calculated reactions, lowest barriers found (electronic energies, gas phase; reactants and products apart; ±0.6 kcal/mol)

Start: BCC1(O)CC/C1=C\Cl

| product | barrier (kcal/mol) | reaction energy (kcal/mol) | kind |
|---|---|---|---|
| B/C=C1\CC\C1=C/Cl.O | 52.7 | +7.6 | loss of water |
| BCC(=O)/C(=C/Cl)CC | 74.8 | -19.6 |  |

Start: O=C(F)C(=O)F.SC(S)Br

| product | barrier (kcal/mol) | reaction energy (kcal/mol) | kind |
|---|---|---|---|
| F.O=C(F)C(=O)SC(S)Br | 33.1 | -7.3 |  |